Isomers by computed energy, kcal/mol (gas phase, electronic energies; best shapes found; machine-learned potential, ±0.5 kcal/mol)

CC[C+](C)CC ≈ CCC[C+](C)C < C[CH+]CC(C)C < C[CH+]CCCC
0, 0, 10, 12

---

O=C(F)CCl < O=C(Cl)CF < O=CC(F)Cl < O/C=C(/F)Cl < F[C@@H]1O[C@H]1Cl < F[C@@H]1O[C@@H]1Cl
0, 8, 19, 28, 34, 35